Calculated barriers (electronic energies, gas phase; closed-shell steps only; from a machine-learned potential)

Start: N#CCCO[SiH2][N+](=O)[O-]
1. N#CCCO[SiH2]ON=O; barrier 8.6 ± 0.6 kcal/mol
2. N#CCC1O[SiH2]1.O=NO; barrier 56.8 ± 0.6 kcal/mol
3. O=[N+]([O-])[SiH]1N=CCCO1; barrier 66.8 ± 0.6 kcal/mol
Start: CC(Cl)C#[N+]C(C)(C)C
1. CC(Cl)[N+]#CC(C)(C)C; barrier 63.6 ± 0.6 kcal/mol
2. CC1=[N+](C(C)(C)C)C1Cl; barrier 64.3 ± 0.6 kcal/mol
3. CC(C)=[N+]=C(C)C(C)Cl; barrier 81.8 ± 0.6 kcal/mol
4. CC=C=[N+]=C(C)C.CCl; barrier 97.0 ± 2.1 kcal/mol
Start: OC1=C(CC#CF)S1
1. [OH+]=C=C([S-])CC#CF; barrier 13.0 ± 0.6 kcal/mol
2. OC(=S)/C=C\C#CF; barrier 24.4 ± 0.6 kcal/mol
3. OC(S)=C=CC#CF; barrier 35.0 ± 0.6 kcal/mol